Calculated barriers (electronic energies, gas phase; relative to separate molecules; closed-shell steps only; from a machine-learned potential)

Start: NC[C@H]1SCO[C@@]1(N)CF

| product | barrier (kcal/mol) | kind |
|---|---|---|
| N=C(CF)C(CN)SCO | 54.3 ± 0.7 |  |
| NCC(SCO)/C(N)=C\F | 58.9 ± 0.7 |  |
| NC/C=C(/N)CF.OC=S | 70.7 ± 0.7 |  |
| NC[C@H]1SCO[C@@]1([NH3+])[CH-]F | 74.8 ± 0.7 | [1,3] hydrogen shift |
| N=C(CF)OCSCCN | 94.1 ± 0.7 |  |

Start: O=C[C@]1(Br)[C@@H]2[C@H](Cl)N21

| product | barrier (kcal/mol) | kind |
|---|---|---|
| O=C/C(Br)=N\C=C\Cl | 26.8 ± 0.6 |  |
| O=C[C@@]1(Br)N=C[C@H]1Cl | 51.0 ± 2.1 |  |

Start: C/C(S)=C/SC(=N)S

| product | barrier (kcal/mol) | kind |
|---|---|---|
| CC(S)C=S.N=C=S | 40.4 ± 0.6 |  |
| C/C(S)=C/S.N=C=S | 41.8 ± 0.6 |  |
| CC(=S)C=S.N=CS | 51.5 ± 0.6 |  |

Start: CC[C@H]1[C@@H](O)N1C

| product | barrier (kcal/mol) | kind |
|---|---|---|
| CCC(C=O)NC | 40.5 ± 0.5 |  |
| CC/C=[N+](/C)[CH-]O | 44.6 ± 0.5 | ring opening |
| CC/C=[N+](\C)[CH-]O | 51.2 ± 0.5 | ring opening |
| C=NC(CC)CO | 57.2 ± 0.5 |  |
| C/C=C/C(O)NC | 64.8 ± 0.5 |  |

Start: C=C(S)CO.CN1OC1(C)N

| product | barrier (kcal/mol) | kind |
|---|---|---|
| CN1O[C@]1(C)N[C@@](C)(S)CO | 60.0 ± 0.8 | addition |
| CN1O[C@]1(N)CC[C@@H](S)CO | 92.8 ± 0.8 | addition |

Start: C#C[C@H](N)N(O)[C@H](C)O

| product | barrier (kcal/mol) | kind |
|---|---|---|
| C/C(O)=N/O.C=C=CN | 38.9 ± 0.6 |  |
| C#CC(N)NO.CC=O | 46.0 ± 0.6 | loss of acetaldehyde |
| C=C1O[C@@H](C)N(O)[C@H]1N | 59.8 ± 0.6 |  |
| C#C/C(N)=N\C(C)O.O | 63.7 ± 0.6 | loss of water |
| C#CC(N)/N=C(\C)O.O | 67.5 ± 0.7 | loss of water |
| C[C@@H]1OC=C[C@H](N)N1O | 76.6 ± 0.7 |  |